Computed reactant, transition state and product (gas phase, electronic energies; ±3 kJ/mol)

C=CN(CC)COCC → C/C=N/COCC.C=C (loss of ethylene)

Start (Å)
C -2.4 -2.1 -0.3
C -2.0 -0.9 0.1
N -0.8 -0.6 0.8
C 0.2 -1.7 1.1
C 1.0 -2.0 -0.2
C -0.4 0.7 0.9
O 0.4 1.1 -0.2
C 0.8 2.4 -0.2
C 1.6 2.7 -1.4
H -1.8 -3.0 -0.2
H -3.3 -2.2 -0.8
H -2.6 -0.0 -0.1
H 0.8 -1.3 1.9
H -0.4 -2.5 1.4
H 1.6 -1.2 -0.5
H 0.4 -2.3 -1.0
H 1.7 -2.9 0.1
H 0.2 0.9 1.8
H -1.3 1.4 1.0
H -0.1 3.1 -0.1
H 1.4 2.6 0.7
H 1.0 2.6 -2.3
H 2.0 3.8 -1.4
H 2.5 2.1 -1.4

Saddle point (Å), 239 kJ/mol above the start
C -1.7 -2.2 -0.9
C -1.5 -0.9 -0.4
N -0.8 -0.8 0.7
C 1.0 -1.7 0.5
C 1.0 -2.6 -0.5
C -0.5 0.5 1.2
O 0.0 1.3 0.1
C 0.4 2.6 0.5
C 1.0 3.3 -0.6
H -1.9 -3.0 -0.2
H -2.1 -2.3 -1.9
H -1.5 -0.1 -1.1
H 1.5 -0.7 0.3
H 1.0 -2.0 1.5
H 1.4 -2.4 -1.5
H -0.3 -2.5 -1.0
H 1.0 -3.7 -0.3
H 0.2 0.4 2.0
H -1.4 1.0 1.5
H -0.6 3.1 0.9
H 1.0 2.6 1.4
H 0.3 3.4 -1.5
H 1.3 4.3 -0.3
H 1.9 2.8 -0.9

Product (Å), +67 kJ/mol from the start
C -2.0 -2.4 -0.8
C -1.5 -1.0 -0.4
N -1.5 -0.7 0.9
C 1.8 -1.5 0.1
C 2.5 -2.4 -0.7
C -1.0 0.5 1.3
O -0.4 1.3 0.2
C 0.1 2.5 0.7
C 0.7 3.2 -0.5
H -2.5 -2.9 0.0
H -2.8 -2.2 -1.6
H -1.1 -0.4 -1.1
H 1.6 -0.5 -0.2
H 1.3 -1.9 1.0
H 3.0 -2.0 -1.6
H -1.2 -3.0 -1.2
H 2.7 -3.4 -0.5
H -0.2 0.3 2.0
H -1.8 1.1 1.8
H -0.7 3.1 1.1
H 0.9 2.3 1.5
H -0.0 3.4 -1.3
H 1.1 4.2 -0.2
H 1.5 2.6 -0.9

Bond lengths, start to saddle to product (Å; atoms in order): N3–C4 1.45, 2.05, 3.50; C5–H16 1.09, 1.37, 3.81; C1–H16 2.83, 1.39, 1.09


NNC(O)(Cl)C#CF → Cl.NNC(=O)C#CF (loss of hydrogen chloride)

Start (Å)
N -0.6 -1.5 -1.1
N 0.4 -0.5 -1.2
C 0.7 0.2 0.1
O 1.7 1.0 -0.2
Cl 1.2 -1.1 1.4
C -0.5 0.8 0.6
C -1.4 1.4 1.1
F -2.4 2.0 1.6
H -0.6 -2.0 -0.3
H -1.5 -1.0 -1.1
H 1.2 -0.9 -1.6
H 2.1 1.3 0.6

Saddle point (Å), 44 kJ/mol above the start
N -0.7 -1.4 -1.1
N 0.4 -0.5 -1.1
C 0.6 0.4 -0.2
O 1.7 1.1 -0.2
Cl 1.6 -0.9 1.8
C -0.6 0.9 0.5
C -1.5 1.4 1.1
F -2.5 1.9 1.8
H -0.7 -1.8 -0.2
H -1.5 -0.9 -1.3
H 1.2 -0.8 -1.6
H 2.1 0.6 0.6

Product (Å), -55 kJ/mol from the start
N -0.7 -1.3 -1.1
N 0.4 -0.7 -0.4
C 0.3 0.4 0.3
O 1.3 0.9 0.9
Cl 3.7 -1.0 0.5
C -1.0 1.1 0.4
C -2.0 1.6 0.5
F -3.1 2.3 0.7
H -1.4 -1.5 -0.4
H -1.1 -0.7 -1.7
H 1.2 -1.2 -0.5
H 2.8 -0.1 0.8

Bond lengths, start to saddle to product (Å; atoms in order): C3–Cl5 1.90, 2.62, 3.64; O4–H12 0.96, 1.02, 1.76; Cl5–H12 2.67, 1.94, 1.31


C=CC(NC)C(C)(C)C → C/C=C/C(C)(C)C.C=N

Start (Å)
C 1.7 2.0 0.9
C 0.6 1.5 0.4
C 0.2 0.1 0.4
N -0.8 -0.3 1.4
C -0.3 -0.3 2.7
C -0.2 -0.4 -1.0
C 0.8 -0.0 -2.0
C -0.3 -2.0 -1.0
C -1.6 0.1 -1.4
H 1.9 3.1 0.9
H 2.5 1.3 1.2
H -0.2 2.2 0.1
H 1.1 -0.5 0.6
H -1.5 0.4 1.3
H 0.5 -1.1 2.8
H -1.1 -0.4 3.4
H 0.3 0.7 3.0
H 1.8 -0.4 -1.8
H 0.9 1.0 -2.1
H 0.6 -0.5 -3.0
H 0.6 -2.4 -0.7
H -1.0 -2.3 -0.2
H -0.6 -2.3 -2.0
H -1.9 -0.2 -2.4
H -1.5 1.2 -1.5
H -2.3 -0.2 -0.7

Saddle point (Å), 225 kJ/mol above the start
C 2.2 -0.6 1.3
C 1.6 -0.2 0.2
C 0.2 -0.5 0.1
N -0.6 0.6 1.6
C 0.3 0.8 2.6
C -0.6 -0.1 -1.1
C -0.3 -1.1 -2.3
C -2.1 -0.3 -0.8
C -0.3 1.3 -1.6
H 3.3 -0.3 1.5
H 2.0 -1.5 1.8
H 2.0 0.6 -0.4
H -0.1 -1.4 0.5
H -1.2 -0.2 1.9
H 0.2 0.3 3.6
H 0.7 1.8 2.7
H 1.5 0.2 2.2
H -0.5 -2.1 -2.0
H 0.8 -1.0 -2.6
H -0.9 -0.8 -3.2
H -2.4 0.5 -0.0
H -2.3 -1.3 -0.4
H -2.7 -0.1 -1.7
H -0.5 2.0 -0.7
H 0.7 1.4 -1.9
H -1.0 1.6 -2.4

Product (Å), +44 kJ/mol from the start
C 2.2 -0.9 1.6
C 1.4 -0.3 0.4
C 0.3 -1.0 -0.1
N -0.8 1.9 1.9
C -0.3 2.2 3.0
C -0.5 -0.5 -1.3
C -0.4 -1.4 -2.5
C -2.0 -0.5 -0.8
C -0.2 0.9 -1.7
H 3.2 -0.9 1.3
H 1.8 -1.8 1.8
H 1.6 0.7 0.1
H 0.1 -1.9 0.2
H -0.5 0.9 1.7
H 0.3 1.6 3.6
H -0.4 3.3 3.4
H 2.1 -0.2 2.4
H -0.6 -2.4 -2.2
H 0.7 -1.4 -2.8
H -1.0 -1.1 -3.3
H -2.2 0.2 -0.0
H -2.3 -1.5 -0.5
H -2.6 -0.2 -1.7
H -0.3 1.7 -0.9
H 0.9 1.0 -2.1
H -0.8 1.3 -2.5

Changing bonds at start, saddle and product (Å; atoms numbered as listed): C3–N4 1.47, 2.06, 3.67; C5–H17 1.10, 1.34, 3.47; C1–H17 2.92, 1.39, 1.09